Substituent effects on [R]C=CCCl with methanol (addition), computed (gas phase, electronic energies; relative to separate molecules; closed-shell steps only; lowest routes found; ±0.6 kcal/mol)

R = cyclopropyl: CO.ClC/C=C/C1CC1 → COC(CCl)CC1CC1

barrier, reaction energy (kcal/mol)
- dihydroxyboryl  48.4  -14.4
- dimethylamino  62.7  -10.7
- oxiranyl  54.1  -16.3
- chloro  53.0  -18.7
- acetyl  40.6  -17.2
- cyclopropyl  55.5  -16.3